Calculated reaction energies (electronic energies, gas phase; products apart; machine-learned potential, ±0.5 kcal/mol)

reactant: CCC=[C:1]=C[CH2:2][C:3](=O)[OH:4]
product: CC/C=[CH:1]/C=[CH2:2].O=[C:3]=[O:4]
bonds: broken C2-C3, O4-H5; formed C1-H5
reaction energy: -19 kcal/mol

reactant: CC[CH:1]=[C:2]=CCC(=O)[OH:3]
product: CC[CH2:1][C:2]1=CCC(=O)[O:3]1
bonds: broken O3-H4; formed C1-H4, C2-O3
reaction energy: -23 kcal/mol

reactant: CCC=[C:1]=C[CH2:2][C:3](O)=[O:4]
product: CC/C=[C:1]1/C=[CH:2][CH:3](O)[O:4]1
bonds: broken C2-H5; formed C1-O4, C3-H5
reaction energy: -2 kcal/mol

reactant: CCC=C=C[CH2:1][C:2](=O)[OH:3]
product: CCC=C=C[CH3:1].O=[C:2]=[O:3]
bonds: broken C1-C2, O3-H4; formed C1-H4
reaction energy: -6 kcal/mol

reactant: CC[CH:1]=[C:2]=C[CH2:3]C(O)=[O:4]
product: CC[CH2:1][c:2]1c[cH:3]c(O)[o:4]1
bonds: broken C3-H5; formed C1-H5, C2-O4
reaction energy: -11 kcal/mol